Ring closure (ring of 6), calculated (electronic energies, gas phase; machine-learned potential, ±3 kJ/mol)

(barrier, reaction energy; kJ/mol)
C#CC(=C=C=NSN)CC | CCC1=C=CN(SN)C#C1 | 196 | 137
C=C=NC(=C=N)C#CC=C | C=C=NC1=C=C=CCC1=N | 217 | 67
C=CN(CC)C(=O)C=N | CC[N+]1=CCNC=C1[O-] | 159 | 102
N#C/N=C1/C(=N)C1=C=O | N=C1C2=C1C(=O)N=C=N2 | 95 | 92
C=CC(O)=C=CN(C)SC | CS[N+]1(C)C=[C-]C(O)=CC1 | 216 | 133
C=C/N=C(/F)C(=O)NO | ONC1=C(F)N=CCO1 | 152 | 68